Computed reactant, transition state and product (electronic energies, gas phase; ±0.5 kcal/mol)

N=COC[C@H]1C[C@@H]1O → C#N.OC[C@H]1C[C@@H]1O (loss of hydrogen cyanide)

Reactant (Å):
N 1.15 2.40 -2.39
C 0.29 1.64 -1.87
O 0.49 0.32 -1.64
C -0.57 -0.33 -0.92
C -0.47 -0.11 0.56
C -0.97 -1.19 1.49
C 0.49 -0.93 1.36
O 1.10 -0.36 2.48
H 2.00 1.89 -2.60
H -0.69 2.01 -1.58
H -1.53 0.00 -1.31
H -0.46 -1.39 -1.15
H -0.61 0.91 0.90
H -1.43 -0.87 2.41
H -1.36 -2.09 1.05
H 1.10 -1.65 0.82
H 1.81 0.22 2.18

Transition state (Å), 64 kcal/mol above it:
N 0.70 2.39 -2.79
C 0.60 2.27 -1.59
O 0.88 0.61 -1.37
C -0.25 -0.18 -1.00
C -0.46 -0.14 0.48
C -1.09 -1.34 1.16
C 0.35 -1.05 1.36
O 0.71 -0.62 2.64
H 0.89 1.06 -2.54
H 0.45 2.73 -0.63
H -1.14 0.18 -1.53
H -0.05 -1.20 -1.32
H -0.71 0.82 0.92
H -1.73 -1.14 2.00
H -1.37 -2.19 0.55
H 1.07 -1.69 0.87
H 1.48 -0.04 2.55

Product (Å), at +7 kcal/mol:
N 2.88 3.07 -3.09
C 2.53 2.46 -2.17
O 0.28 0.71 -1.30
C -0.75 -0.19 -0.89
C -0.88 -0.15 0.59
C -1.40 -1.37 1.30
C 0.03 -1.00 1.42
O 0.43 -0.56 2.68
H 0.18 0.87 -2.24
H 2.18 1.89 -1.34
H -1.69 0.08 -1.37
H -0.49 -1.21 -1.20
H -1.16 0.81 1.02
H -2.00 -1.21 2.18
H -1.66 -2.24 0.71
H 0.76 -1.60 0.89
H 1.09 0.13 2.57

Bond lengths, start to saddle to product (Å; atoms in order): N1-H9 1.02, 1.37, 3.58; C2-O3 1.35, 1.69, 2.98; O3-H9 2.39, 1.25, 0.96


CC(=S)N1N=CO1 → CC(=S)/N=N/C=O (ring opening)

Reactant (Å):
C -1.18 -1.02 -0.58
C -0.98 0.28 0.14
S -2.04 1.50 0.24
N 0.23 0.32 0.84
N 0.98 1.53 0.98
C 1.95 0.90 0.41
O 1.38 -0.30 0.13
H -0.86 -1.85 0.04
H -2.23 -1.12 -0.84
H -0.58 -1.03 -1.49
H 2.98 1.14 0.23

Transition state (Å), 14 kcal/mol above it:
C -1.29 -0.95 -0.61
C -1.05 0.31 0.16
S -2.09 1.52 0.46
N 0.17 0.34 0.82
N 0.97 1.45 0.68
C 2.05 0.77 0.42
O 1.79 -0.46 0.11
H -1.01 -1.81 0.01
H -2.33 -1.01 -0.90
H -0.64 -0.96 -1.49
H 3.06 1.16 0.45

Product (Å), at -35 kcal/mol:
C -1.65 -0.80 -0.58
C -1.12 0.35 0.20
S -1.91 1.68 0.68
N 0.23 0.14 0.61
N 1.08 0.80 -0.02
C 2.43 0.54 0.43
O 3.01 -0.47 0.16
H -1.48 -1.73 -0.03
H -2.71 -0.66 -0.78
H -1.10 -0.87 -1.52
H 2.86 1.40 0.95

Bond lengths, start to saddle to product (Å; atoms in order): N4-O7 1.49, 1.94, 2.88